Lowest calculated barriers found (gas phase, electronic energies; products apart, ions in contact; closed-shell steps only; from a machine-learned potential)

reaction, barrier, reaction energy (kcal/mol)
C=C(C)C(=O)C(C)(O)C(C)=O>>C=C(O)C(C)=O.CC(C)=C=O,63 ± 1,+25 ± 1
C=C(C)C(=O)C(C)(O)C(C)=O>>C=C1OC[C@@H](C)C(=O)[C@@]1(C)O,67 ± 1,+4 ± 1
C=C(C)C(=O)C(C)(O)C(C)=O>>C=CC.CC(=O)C(C)=O.[C-]#[O+],68 ± 1,+22 ± 1
C=C(C)C(=O)C(C)(O)C(C)=O>>C=C(C)C(=O)C(C)(O)C(=C)O,74 ± 1,+14 ± 1
C=C(C)C(=O)C(C)(O)C(C)=O>>C=C(C)C(=O)C(=C)C(C)=O.O,75 ± 1,+18 ± 1
C=C(C)C(=O)C(C)(O)C(C)=O>>CC(=O)[C@@]1(O)CC[C@H](C)C1=O,94 ± 1,-14 ± 1
C=C(C)C(=O)C(C)(O)C(C)=O>>C=C(C)C=O.CC(=O)C(C)=O,99 ± 1,+17 ± 1
CC(C)[C@@]1(C)C[C@H]1N>>C/C(N)=C(\C)C(C)C,71 ± 1,-10 ± 1
CC(C)[C@@]1(C)C[C@H]1N>>C=C(N)C(C)C(C)C,72 ± 1,-10 ± 1
CC(C)[C@@]1(C)C[C@H]1N>>CC(C)C(C)(C)C=N,87 ± 1,-11 ± 1
CC(C)[C@@]1(C)C[C@H]1N>>CC(C)C(C)CC=N,88 ± 1,-9 ± 1
O=NOC1NOO1>>N=O.O=CON=O,11 ± 2,-48 ± 1
O=NOC1NOO1>>O=C[NH+]=O.O=N[O-],19 ± 1,-42 ± 2
O=NOC1NOO1>>O=COONN=O,19 ± 1,-32 ± 1
O=NOC1NOO1>>N=O.O=C1NOO1,30 ± 1,-11 ± 1
O=NOC1NOO1>>C1=NOO1.O=NO,33 ± 1,+3 ± 1